Easiest reactions found, calculated (gas phase, no zero-point energy; reactants and products apart; closed-shell steps only)

From B.COCC(=O)Cl
* COC/C=[O+]\[BH2-]Cl, ΔE = -172 ± 2 kJ/mol   activation energy 27 ± 2 kJ/mol


From F[C@H]1O[C@H]1CCl.N#CC(O)CCl
* F[C@H]1O[C@H]1CCl.O=CCCl.[C-]#[NH+], ΔE = 140 ± 4 kJ/mol   activation energy 249 ± 4 kJ/mol


From FC1CC=CSC1
* FC1[CH-][S+]=CCC1, ΔE = 134 ± 2 kJ/mol   activation energy 235 ± 2 kJ/mol  (hydrogen shift)
* C1=CCSC=C1.F, ΔE = 50 ± 2 kJ/mol   activation energy 249 ± 2 kJ/mol  (loss of hydrogen fluoride)
* C1=CSC=CC1.F, ΔE = 56 ± 2 kJ/mol   activation energy 259 ± 2 kJ/mol  (loss of hydrogen fluoride)
* C=C(F)CCC=S, ΔE = 86 ± 2 kJ/mol   activation energy 363 ± 2 kJ/mol
* CC(F)/C=C\C=S, ΔE = 75 ± 2 kJ/mol   activation energy 399 ± 9 kJ/mol